Computed reactions and their energies (gas phase, no zero-point energy; products apart; ±0.7 kcal/mol)

**CC[C@@H]1C(=O)OC[C@]1(C)Br**

| product | reaction energy (kcal/mol) |
|---|---|
| Br.CCC1C(=O)OC=C1C | 18.2 |
| CCC(=C=O)C(C)(Br)CO | 30.9 |
| CC[C@H](C=O)[C@@](C)(Br)C=O | 24.4 |
| CCC1=C(O)OCC1(C)Br | 19.5 |
| C.CCC1=C(Br)COC1=O | 16.5 |